Calculated reactions (electronic energies, gas phase; relative to separate molecules; products apart, ions in contact; closed-shell steps only)

reactant: C[P:3]1CCC1=O.Cc1cc(Cl)[n:1]([F:2])n1
product: Cc1cc(Cl)[n:1]([P:3]2(C)([F:2])CCC2=O)n1
bonds: broken N1–F2; formed N1–P3, F2–P3
reaction energy: -366 ± 4 kJ/mol
barrier: 163 ± 9 kJ/mol

reactant: CP1C[CH2:3]C1=[O:4].Cc1nn(F)[c:2](Cl)[cH:1]1
product: CC1=NN(F)[C:2](Cl)([O:4]C2=[CH:3]CP2C)[CH2:1]1
bonds: broken C3–H5; formed C1–H5, C2–O4
reaction energy: 15 ± 4 kJ/mol
barrier: 196 ± 4 kJ/mol

---

reactant: COC(=N)N(C)C([CH2:3][NH:2][CH3:1])=[S:4]
product: COC(=N)N(C)C(=[CH2:3])[SH:4].[CH2:1]=[NH:2]
bonds: broken C1–H5, N2–C3; formed S4–H5
reaction energy: 122 ± 3 kJ/mol
barrier: 243 ± 3 kJ/mol

reactant: CNCC(=S)N(C)[C:1](=[NH:2])[O:3]C
product: CNCC(=S)N(C)[C:1]#[N:2].C[OH:3]
bonds: broken C1–O3, N2–H4; formed O3–H4
reaction energy: 80 ± 3 kJ/mol
barrier: 287 ± 3 kJ/mol

---

reactant: C=CN(N)C#[CH:2].C[NH:1]C/C=C\Cl
product: C=CN(N)/[C-]=[CH:2]/[NH+:1](C)C/C=C\Cl
bonds: formed N1–C2
reaction energy: 44 ± 4 kJ/mol
barrier: 107 ± 4 kJ/mol

---

reactant: N[C@@:1]12C[C@@H](N=O)[P:2]1[CH2:3][O:4]2
product: N[C:1](CC(N=O)[P:2]=[CH2:3])=[O:4]
bonds: broken C1–P2, C3–O4
reaction energy: -110 ± 3 kJ/mol
barrier: 64 ± 3 kJ/mol

reactant: N[C@@:1]12C[C@@H](N=O)[P:2]1[CH2:3][O:4]2
product: N[C:1]1=[P:2]C(N=O)C1.[CH2:3]=[O:4]
bonds: broken C1–O4, P2–C3
reaction energy: 39 ± 3 kJ/mol
barrier: 142 ± 3 kJ/mol

---

reactant: CC[C@@H:3]([C@H:2](Br)C=[CH2:1])[OH:4]
product: Br/[CH:2]=C/[CH3:1].CC[CH:3]=[O:4]
bonds: broken C2–C3, O4–H5; formed C1–H5
reaction energy: 69 ± 2 kJ/mol
barrier: 212 ± 2 kJ/mol

reactant: C[CH2:4][C@H:3](O)[C@H:2](Br)C=[CH2:1]
product: Br/[CH:2]=C/[CH3:1].C/[CH:4]=[CH:3]/O
bonds: broken C2–C3, C4–H5; formed C1–H5
reaction energy: 105 ± 2 kJ/mol
barrier: 267 ± 2 kJ/mol

reactant: CC[C@@H]([C@H](Br)[CH:2]=[CH2:1])[OH:3]
product: CC[C@H]1[C@H](Br)[C@@H:2]([CH3:1])[O:3]1
bonds: broken O3–H4; formed C1–H4, C2–O3
reaction energy: 24 ± 2 kJ/mol
barrier: 294 ± 2 kJ/mol

reactant: CC[C@@H]([C@H](Br)[CH:2]=[CH2:1])[OH:3]
product: CC[C@H]1[C@H](Br)[C@H:2]([CH3:1])[O:3]1
bonds: broken O3–H4; formed C1–H4, C2–O3
reaction energy: 28 ± 2 kJ/mol
barrier: 299 ± 2 kJ/mol

reactant: C=C[C@@H:1](Br)[C@H:2](CC)[OH:3]
product: C=C/[C:1](Br)=[CH:2]/CC.[OH2:3]
bonds: broken C1–H4, C2–O3; formed O3–H4
reaction energy: 49 ± 2 kJ/mol
barrier: 311 ± 2 kJ/mol

reactant: CC[C@@H]([C@H](Br)[CH:2]=[CH2:1])[OH:3]
product: CC[C@H]1[C@H](Br)[CH2:2][CH2:1][O:3]1
bonds: broken O3–H4; formed C1–O3, C2–H4
reaction energy: -33 ± 2 kJ/mol
barrier: 325 ± 2 kJ/mol

---

reactant: O=C(F)N1C[CH2:1][CH:2]([F:3])S1
product: O=C(F)N1C[CH:1]=[CH:2]S1.[FH:3]
bonds: broken C1–H4, C2–F3; formed F3–H4
reaction energy: 55 ± 3 kJ/mol
barrier: 247 ± 3 kJ/mol

reactant: FC(=[O:1])[N:2]1SC(F)[CH2:4][CH2:3]1
product: F/C([OH:1])=[N:2]/SC(F)[CH:4]=[CH2:3]
bonds: broken N2–C3, C4–H5; formed O1–H5
reaction energy: 120 ± 3 kJ/mol
barrier: 316 ± 3 kJ/mol

reactant: O=[C:1]([F:2])[N:3]1SC(F)C[CH2:4]1
product: O=[C:1]=[N:3]SC(F)C[CH2:4][F:2]
bonds: broken C1–F2, N3–C4; formed F2–C4
reaction energy: 68 ± 3 kJ/mol
barrier: 377 ± 3 kJ/mol

reactant: O=C(F)[N:1]1C[CH2:2]C(F)[S:3]1
product: O=C(F)[NH:1]C[C@@H:2]1[C@H](F)[S:3]1
bonds: broken N1–S3, C2–H4; formed N1–H4, C2–S3
reaction energy: 0 ± 3 kJ/mol
barrier: 383 ± 3 kJ/mol

reactant: FC(=[O:1])[N:2]1SC(F)[CH2:4][CH2:3]1
product: F/C([OH:1])=[N:2]\SC(F)[CH:4]=[CH2:3]
bonds: broken N2–C3, C4–H5; formed O1–H5
reaction energy: 122 ± 3 kJ/mol
barrier: 384 ± 3 kJ/mol

---

reactant: CO[C:1](N)(N)[N:2](C)C=S
product: C/[N:2]=C\[S-].CO[C:1](N)=[NH2+]
bonds: broken C1–N2
reaction energy: 63 ± 3 kJ/mol
barrier: 106 ± 3 kJ/mol

reactant: CN(C=S)[C:2](N)([O:1]C)[NH2:3]
product: CN(C=S)[C:2](N)=[NH:3].C[OH:1]
bonds: broken O1–C2, N3–H4; formed O1–H4
reaction energy: 37 ± 3 kJ/mol
barrier: 171 ± 3 kJ/mol

reactant: CO[C:1](N(C)C=S)([NH2:2])[NH2:3]
product: CO[C:1](N(C)C=S)=[NH:3].[NH3:2]
bonds: broken C1–N2, N3–H4; formed N2–H4
reaction energy: 22 ± 3 kJ/mol
barrier: 224 ± 3 kJ/mol

reactant: CN(C=S)[C:3](N)([O:2][CH3:1])[NH2:4]
product: CN(C=S)[C:3](N)=[O:2].[CH3:1][NH2:4]
bonds: broken C1–O2, C3–N4; formed C1–N4
reaction energy: -41 ± 3 kJ/mol
barrier: 282 ± 3 kJ/mol

---

reactant: C[CH2:1][CH2:2][N:3]=C=[C:4]=NSC=N
product: C[CH:1]=[CH2:2].N=CS/N=[CH:4]/C#[N:3]
bonds: broken C1–H5, C2–N3; formed C4–H5
reaction energy: -71 ± 3 kJ/mol
barrier: 123 ± 3 kJ/mol

reactant: CC[CH2:1]N=C=[C:2]=NSC=N
product: CC/[CH:1]=N\[C]/[CH:2]=N\SC=N
bonds: broken C1–H3; formed C2–H3
reaction energy: 0 ± 3 kJ/mol
barrier: 174 ± 3 kJ/mol

reactant: CC[CH2:1]N=[C:2]=C=[N:3]SC=N
product: CC[CH:1]1N=[C:2]1[C][NH:3]SC=N
bonds: broken C1–H4; formed C1–C2, N3–H4
reaction energy: 114 ± 3 kJ/mol
barrier: 250 ± 3 kJ/mol

---

reactant: C=[CH:2][C:3](=O)C#N.COCOC[NH2:1]
product: C=[CH2:2].COCOC[NH:1][C:3](=O)C#N
bonds: broken N1–H4, C2–C3; formed N1–C3, H4–C2
reaction energy: -11 ± 4 kJ/mol
barrier: 308 ± 4 kJ/mol

---

reactant: OC1=C(CF)C(Cl)=N[O:1][NH:2]1
product: OC(/C(CF)=C(/Cl)N=[O:1])=[NH:2]
bonds: broken O1–N2
reaction energy: -52 ± 3 kJ/mol
barrier: 74 ± 3 kJ/mol

reactant: ClC1=NONC([OH:1])=C1[CH2:2][F:3]
product: ClC1=NONC(=[O:1])C1=[CH2:2].[FH:3]
bonds: broken O1–H4, C2–F3; formed F3–H4
reaction energy: -13 ± 3 kJ/mol
barrier: 74 ± 3 kJ/mol

reactant: OC1=C(CF)C(Cl)=[N:1]O[NH:2]1
product: OC1=[N:2]O[NH:1]C(Cl)=C1CF
bonds: broken N2–H3; formed N1–H3
reaction energy: 1 ± 3 kJ/mol
barrier: 179 ± 3 kJ/mol

---

reactant: NN/[CH:4]=N/[CH3:3].O=C=NS[CH:2]=[NH:1]
product: NN[C@@H:4](N=[CH2:3])[C@H:2](SN=C=O)[NH2:1]
bonds: broken C3–H5; formed N1–H5, C2–C4
reaction energy: -24 ± 3 kJ/mol
barrier: 177 ± 3 kJ/mol

reactant: N=CS[N:1]=[C:2]=O.NN/[CH:4]=N/[CH3:3]
product: N=CS[NH:1][C:2](=O)[CH:4](N=[CH2:3])NN
bonds: broken C3–H5; formed N1–H5, C2–C4
reaction energy: -34 ± 3 kJ/mol
barrier: 219 ± 3 kJ/mol

reactant: N=CSN=[C:1]=[O:2].NN/[CH:4]=N/[CH3:3]
product: N=CS/N=[C:1](/[OH:2])[CH:4](N=[CH2:3])NN
bonds: broken C3–H5; formed C1–C4, O2–H5
reaction energy: 11 ± 3 kJ/mol
barrier: 252 ± 3 kJ/mol

reactant: C/N=[CH:3]/NN.N=CS[N:1]=[C:2]=O
product: C/N=[C:3](/NN)[C:2](=O)[NH:1]SC=N
bonds: broken C3–H4; formed N1–H4, C2–C3
reaction energy: -76 ± 3 kJ/mol
barrier: 261 ± 3 kJ/mol

---

reactant: C=CC([CH:1]=[NH2+])[BH3-:2]
product: C=CC([CH2:1]N)[BH2:2]
bonds: broken B2–H3; formed C1–H3
reaction energy: -41 ± 2 kJ/mol
barrier: 15 ± 2 kJ/mol

reactant: C=C[CH:2]([CH:1]=[NH2+])[BH3-:3]
product: C=C[CH2:2][CH:1](N)[BH2:3]
bonds: broken C2–B3, B3–H4; formed C1–B3, C2–H4
reaction energy: -31 ± 2 kJ/mol
barrier: 49 ± 2 kJ/mol

reactant: C=C[CH:1](C=[NH2+])[BH3-:2]
product: C=C/[C:1](=C/N)[BH2:2].[H:3][H:4]
bonds: broken C1–H3, B2–H4; formed H3–H4
reaction energy: 29 ± 2 kJ/mol
barrier: 118 ± 2 kJ/mol

reactant: C([CH:2]([CH:1]=[NH2+:4])[BH3-:5])=[CH2:3]
product: C(=[CH:2]/[CH:1]1[NH2+:4][BH2-:5]1)/[CH3:3]
bonds: broken C2–B5, B5–H6; formed C1–B5, C3–H6, N4–B5
reaction energy: -100 ± 2 kJ/mol
barrier: 140 ± 2 kJ/mol